Isomers by computed energy, kcal/mol (electronic energies, gas phase; best shapes found; from a machine-learned potential, ±0.5 kcal/mol)

isomer,energy
C=C/C=C(\C)N=C,0.0
C1CC(C2CC2)=N1,11.1
C=NC(=C)C1CC1,11.6
C/N=C1/CC12CC2,36.1